Calculated reactions, lowest barriers found (gas phase, electronic energies; reactants and products apart; closed-shell steps only; from a machine-learned potential)

reaction, barrier, reaction energy (kJ/mol)
C/C(O)=C1/OCC(S)O1 -> CC(O)C(=O)OCC=S | 111 ± 3 | -67 ± 3
C/C(O)=C1/OCC(S)O1 -> C/C(O)=C(\O)OCC=S | 178 ± 3 | 45 ± 3
C=CCC(=O)C(C)(C)Cl -> C=CCC(=O)C(=C)C.Cl | 232 ± 3 | 74 ± 3
C=CCC(=O)C(C)(C)Cl -> CC(C)(Cl)C1C=CCO1 | 278 ± 3 | 7 ± 3
C=CCC(=O)C(C)(C)Cl -> C=C/C=C(\O)C(C)(C)Cl | 288 ± 3 | 18 ± 3
C=CCC(=O)C(C)(C)Cl -> C=C(C)Cl.C=CC[C]O | 363 ± 3 | 342 ± 3
C=C(O)P(C)Cl.O=C1C=NSC1=O -> CP(Cl)C(=O)CC1(O)SN=CC1=O | 68 ± 4 | -103 ± 4
C/N=C1\CCNCC1CO -> C=NCC(CO)/C(C)=N/C | 310 ± 9 | 60 ± 3
C/N=C1\CCNCC1CO -> CCNCC1CO/C1=N\C | 409 ± 3 | 76 ± 3
C/N=C1\CCNCC1CO -> C=O.CN=C1CCNCC1 | 416 ± 3 | 96 ± 3
CCC(O)/C=C(/C)CO -> CC[C@@H](O)C[C@@]1(C)CO1 | 295 ± 2 | 34 ± 2
CCC(O)/C=C(/C)CO -> C=C(C)/C=C(/O)CC.O | 309 ± 2 | 21 ± 2
CCC(O)/C=C(/C)CO -> CC.CC(/C=C/O)=C\O | 320 ± 2 | 60 ± 2
CCC(O)/C=C(/C)CO -> C/C=C/C=C(/C)CO.O | 323 ± 2 | 35 ± 2
CCC(O)/C=C(/C)CO -> CCC=C=C(C)CO.O | 332 ± 2 | 97 ± 2
CCC(O)/C=C(/C)CO -> CC/C=C\C(C)=C\O.O | 335 ± 2 | 36 ± 2
CCC(O)/C=C(/C)CO -> C/C=C/C(O)CC.C=O | 342 ± 9 | 79 ± 2
CCC(O)/C=C(/C)CO -> C/C(=C/C=O)CO.CC | 383 ± 2 | 41 ± 2
[O-]/C(F)=C1\[NH2+]C1(F)Br -> N/C(C(=O)F)=C(/F)Br | 52 ± 2 | -197 ± 2
[O-]/C(F)=C1\[NH2+]C1(F)Br -> O/C(F)=C1\NC1(F)Br | 84 ± 2 | 8 ± 2
[O-]/C(F)=C1\[NH2+]C1(F)Br -> O=C(F)[C@@H]1N[C@@]1(F)Br | 126 ± 2 | -141 ± 2
[O-]/C(F)=C1\[NH2+]C1(F)Br -> F.O=C(F)C1=C(Br)N1 | 157 ± 2 | 82 ± 2
[BH3-][S+]=C=NCCF -> BS/C=N/CCF | 45 ± 2 | -108 ± 2
[BH3-][S+]=C=NCCF -> B/C(S)=N\CCF | 114 ± 2 | -28 ± 2
[BH3-][S+]=C=NCCF -> F.[BH3-][S+]=C=NC=C | 269 ± 2 | 44 ± 2
CCC1C=C1N.C[C@@]1(Cl)O[C@@H]1S -> CCC1CC1=N.C[C@@]1(Cl)O[C@@H]1S | 86 ± 4 | -56 ± 4
NCS/C=C(/N)S -> C=N.NC(=S)CS | 143 ± 2 | 36 ± 2
NCS/C=C(/N)S -> NCS/C=C(/[NH3+])[S-] | 148 ± 2 | 90 ± 2
NCS/C=C(/N)S -> NCC(N)(S)C=S | 179 ± 2 | 16 ± 2
NCS/C=C(/N)S -> C=N.NC(S)C=S | 195 ± 2 | 118 ± 2
C=C(Cl)/C=C(/C)S -> CC(=S)/C=C(\C)Cl | 89 ± 2 | -15 ± 2
C=C(Cl)/C=C(/C)S -> C=C=CC(C)=S.Cl | 158 ± 2 | 103 ± 2
C=C(Cl)/C=C(/C)S -> CC(=S)/C=C(/C)Cl | 187 ± 2 | -19 ± 2
C=C(Cl)/C=C(/C)S -> CC1(S)C=C(Cl)C1 | 194 ± 2 | 35 ± 2
C=C(Cl)/C=C(/C)S -> C=C(S)/C=C(\C)Cl | 290 ± 2 | 3 ± 2
C1C2=C1P2 -> C=C1C#[PH]1 | 46 ± 1 | -24 ± 1
C1C2=C1P2 -> C=C=C=P | 65 ± 1 | -216 ± 1
C1C2=C1P2 -> C=CC#P | 151 ± 1 | -314 ± 1
C1C2=C1P2 -> C#CC=P | 219 ± 1 | -223 ± 1
C1C2=C1P2 -> C1=C2P=C12.[H][H] | 231 ± 3 | 90 ± 2
CC1(C)CC=C=C(O)C1=N -> CC1(C)CC=CC(=O)C1=N | 127 ± 3 | -199 ± 3
CC1(C)CC=C=C(O)C1=N -> C#CC(O)=C=N.C=C(C)C | 288 ± 3 | 176 ± 3
CC1(C)CC=C=C(O)C1=N -> C=CC#CO.CC(C)=C=N | 328 ± 3 | 178 ± 3